Computed reactions and their energies (gas phase, electronic energies; machine-learned potential, ±0.6 kcal/mol)

Reactions of CC1CN2COC(=N1)C2

| product | reaction energy (kcal/mol) |
|---|---|
| C=NCOC(=C)/N=C/C | -15.1 |
| CC1C[N+]23[CH-]C2(N1)OC3 | 47.2 |